Calculated reaction energies (gas phase, electronic energies; products apart; closed-shell steps only; machine-learned potential, ±0.03 eV)

# O=C(O)CC1CCC(=O)N1

| product | reaction energy (eV) |
|---|---|
| N=C(O)CC/C=C/C(=O)O | 1.11 |
| C=C(O)OC1CCC(=O)N1 | 1.36 |
| CC1CCC(=O)N1.O=C=O | -0.18 |
| O=C(O)CC1CC=C(O)N1 | 1.14 |
| O.O=C=CC1CCC(=O)N1 | 1.71 |
| N=C(CCC=O)CC(=O)O | 1.34 |
| CCC(CC(=O)O)N=C=O | 0.55 |
| CCC(=O)/N=C\CC(=O)O | 1.14 |